Retro-[2+2] cycloaddition: 12 computed examples (gas phase, no zero-point energy; products apart; closed-shell steps only)

barrier, reaction energy in kcal/mol
- C/C=C/C1(O)CCN1 → C/C=C/C(=N)O.C=C: 53.9 ± 2.1, 1.9 ± 0.6
- O=C1[C@@H](O)C(=O)[C@H]1F → O=C=CF.O=C=CO: 39.2 ± 0.6, 43.4 ± 0.6
- CN1[C@H](SN)C[C@]1(F)C#N → C/N=C\SN.C=C(F)C#N: 65.3 ± 2.1, 20.1 ± 0.7
- C/N=C1\NCC1OC → C=N.CN=C=COC: 70.7 ± 0.6, 40.4 ± 0.6
- CO[C@H]1C[C@H](C)N1 → C=CC.COC=N: 69.4 ± 0.5, 4.0 ± 0.5
- CCCC1(O)OCC1(N)N → C=O.CCCC(O)=C(N)N: 57.4 ± 0.7, 17.7 ± 0.7
- N#CPCC1CCC1 → C=C.C=CCPC#N: 66.9 ± 2.1, 22.7 ± 0.6
- COC(=O)CPC1CCC1 → C=C.C=CPCC(=O)OC: 64.9 ± 2.1, 24.4 ± 0.7
- CC(S)(Cl)SC=C=C1CCO1 → C=C.CC(S)(Cl)SC=C=C=O: 58.8 ± 0.8, 5.3 ± 0.8
- C/C=C/C1(O)CCN1 → C=C(O)/C=C/C.C=N: 69.1 ± 2.1, 15.1 ± 0.6
- C[SiH2][C@]1(C)PS[C@H]1O → C[SiH2]/C(C)=C/O.P=S: 27.3 ± 0.6, 25.2 ± 0.6
- C=C(C)C1=NOC1 → C=C(C)C#N.C=O: 39.6 ± 2.1, -30.9 ± 0.5